Isomers, calculated energies in kcal/mol (electronic energies, gas phase; best shapes found; machine-learned potential)

| isomer | energy |
|---|---|
| CC=C=C(C=O)C(C)=O | 0 |
| CC(=O)C#CC(C)C=O | 6 ± 1 |
| CC=C=C=C(C)OC=O | 17 ± 1 |

---

| isomer | energy |
|---|---|
| CC[BH-]1C2SC(C)C[S+]12 | 0 |
| C=C(C)SC1[SH+][BH-]1CC | 19 ± 1 |
| CC[BH-]1SC1[S+]=C(C)C | 31 ± 1 |
| C=C(C)[SH+]C1S[BH-]1CC | 43 ± 1 |

---

| isomer | energy |
|---|---|
| O/C=C1/CN=C(Cl)S1 | 0 |
| O/C=C\C=N/C(=S)Cl | 12 ± 1 |
| O=CC(=S)C/N=C/Cl | 17 ± 1 |

---

| isomer | energy |
|---|---|
| CN1BC(=O)/C(=N/Cl)C1 | 0 |
| CN1CC12C(=O)N2BCl | 8 ± 1 |
| C/N=C1/CN(Cl)BC1=O | 9 ± 1 |
| CN1CBC(=O)/C1=N/Cl | 40 ± 1 |
| CN1CC12C(=O)BN2Cl | 44 ± 1 |
| C=NCC12[BH-](C1=[OH+])N2Cl | 52 ± 1 |

---

| isomer | energy |
|---|---|
| OCC(/C=N/O)/C=N/S | 0 |
| O=NCC(/C=N/S)CO | 14 ± 1 |
| O=NC[C@@H]1CO[C@@H]1NS | 27 ± 1 |
| OCC(C#[N+]S)C[N-]O | 57 ± 2 |

---

| isomer | energy |
|---|---|
| C=CN=C=CC=O | 0 |
| O=C/C=C1\CC=N1 | 2 ± 1 |
| O/C=C\C1=NC=C1 | 30 ± 1 |
| O=CCC1=CC=N1 | 38 ± 1 |